Substituent effects on [R]CC(=O)O with ammonia (addition), computed (gas phase, no zero-point energy; relative to separate molecules; lowest routes found)

R = methyl: CCC(=O)O.N → CCC(N)(O)O

| R | barrier (kJ/mol) | reaction energy (kJ/mol) |
|---|---|---|
| mercapto | 144 ± 2 | -2 ± 2 |
| trifluoromethoxy | 147 ± 3 | -6 ± 3 |
| carboxy | 149 ± 2 | -6 ± 2 |
| 4-cyanophenyl | 153 ± 4 | 2 ± 4 |
| acetamido | 153 ± 3 | 2 ± 3 |
| trifluoromethyl | 157 ± 3 | 8 ± 3 |
| vinyl | 157 ± 2 | 11 ± 2 |
| methylthio | 165 ± 2 | 5 ± 2 |
| carboxymethyl | 167 ± 3 | 12 ± 3 |
| methyl | 170 ± 2 | 16 ± 2 |
| H | 170 ± 1 | 15 ± 1 |
| silyl | 172 ± 2 | 19 ± 2 |
| trimethylsilyl | 179 ± 3 | 28 ± 3 |